Calculated reactions (gas phase, electronic energies; closed-shell steps only; from a machine-learned potential)

reactant: CC(C)(C)C[NH3+]
product: CCC(C)(C)[NH3+]
barrier: 184 ± 2 kJ/mol

reactant: CC(C)(C)C[NH3+]
product: CC(C)(C)C=[NH2+].[H][H]
barrier: 336 ± 2 kJ/mol

reactant: CC(C)(C)C[NH3+]
product: C=C(C)C.C[NH3+]
barrier: 377 ± 2 kJ/mol

reactant: CC(=O)C[NH3+]
product: CC(=[OH+])CN
barrier: 108 ± 2 kJ/mol

reactant: CC(=O)C[NH3+]
product: CCC([NH3+])=O
barrier: 287 ± 2 kJ/mol

reactant: CC(=O)C[NH3+]
product: C/C(O)=C\[NH3+]
barrier: 294 ± 2 kJ/mol

reactant: CC(=O)C[NH3+]
product: CC1=[O+]C1.N
barrier: 299 ± 2 kJ/mol

reactant: CC(=O)C[NH3+]
product: C=C(O)C[NH3+]
barrier: 311 ± 2 kJ/mol

reactant: CC(=O)C[NH3+]
product: C=[NH2+].CC=O
barrier: 373 ± 1 kJ/mol

reactant: CC(=O)C[NH3+]
product: CC(=O)C=[NH2+].[H][H]
barrier: 385 ± 1 kJ/mol

reactant: CC(=O)C[NH3+]
product: C.[NH3+]C=C=O
barrier: 393 ± 2 kJ/mol

reactant: [NH3+]CCl
product: C=[NH2+].Cl
barrier: 194 ± 1 kJ/mol

reactant: [NH3+]CCl
product: N.[CH2+]Cl
barrier: 263 ± 1 kJ/mol

reactant: [NH3+]CCl
product: [H][H].[NH2+]=CCl
barrier: 368 ± 1 kJ/mol

reactant: COC(=O)C[NH3+]
product: C/[O+]=C(\O)CN
barrier: 41 ± 2 kJ/mol

reactant: COC(=O)C[NH3+]
product: CO/C(O)=C\[NH3+]
barrier: 290 ± 2 kJ/mol

reactant: COC(=O)C[NH3+]
product: C/[O+]=C1/CO1.N
barrier: 306 ± 2 kJ/mol

reactant: COC(=O)C[NH3+]
product: COCC([NH3+])=O
barrier: 307 ± 2 kJ/mol

reactant: COC(=O)C[NH3+]
product: COC(=O)C=[NH2+].[H][H]
barrier: 391 ± 2 kJ/mol

reactant: CCC[NH3+]
product: C=CC.[NH4+]
barrier: 234 ± 1 kJ/mol

reactant: CCC[NH3+]
product: CCC=[NH2+].[H][H]
barrier: 341 ± 1 kJ/mol

reactant: CCC[NH3+]
product: C.C1C[NH2+]1
barrier: 358 ± 1 kJ/mol

reactant: CCC[NH3+]
product: C=[NH2+].CC
barrier: 407 ± 8 kJ/mol

reactant: [NH3+]CCO
product: CC=[OH+].N
barrier: 268 ± 1 kJ/mol

reactant: [NH3+]CCO
product: C1C[NH2+]1.O
barrier: 270 ± 1 kJ/mol

reactant: [NH3+]CCO
product: C=C[NH3+].O
barrier: 287 ± 1 kJ/mol

reactant: [NH3+]CCO
product: C1CO1.[NH4+]
barrier: 301 ± 1 kJ/mol

reactant: [NH3+]CCO
product: [H][H].[NH2+]=CCO
barrier: 359 ± 1 kJ/mol

reactant: [NH3+]CCO
product: C=O.C[NH3+]
barrier: 398 ± 1 kJ/mol

reactant: [NH3+]CCO
product: [H][H].[NH3+]CC=O
barrier: 403 ± 1 kJ/mol